Loss of ethanol: 6 computed examples (gas phase, no zero-point energy; products apart; closed-shell steps only; from a machine-learned potential, ±0.7 kcal/mol)

barrier, reaction energy in kcal/mol
CC(CN)/N=C(/N)CCO | CC1CNC(N)=N1.CCO | 76.8 | 1.1
CCOC(O)(CC)CN | C/C=C(\O)CN.CCO | 68.4 | 21.9
CCOC(O)(F)COC | CCO.COCC(=O)F | 44.5 | 11.0
CCOC(N)(CF)ON | CCO.N=C(CF)ON | 53.7 | 12.7
CC(CN)/N=C(/N)CCO | CC(CN)N=C=N.CCO | 96.8 | 21.8
CCOC(C)(NC)C(C)C | C=C(NC)C(C)C.CCO | 50.3 | 15.3